Lowest calculated barriers found (electronic energies, gas phase; closed-shell steps only; machine-learned potential)

Reactions of CS(=O)(=O)CPB(O)O

| product | barrier (kJ/mol) | reaction energy (kJ/mol) |
|---|---|---|
| CS1(=O)(O)CPB(O)O1 | 257 ± 3 | 240 ± 3 |
| C=S(=O)(O)CPB(O)O | 272 ± 3 | 207 ± 3 |
| CS(=O)(=[OH+])C=[PH]=[B-](O)O | 274 ± 3 | 177 ± 3 |

Reactions of C/C=C(/OCC)C(C)S

| product | barrier (kJ/mol) | reaction energy (kJ/mol) |
|---|---|---|
| CCO[C@@]1(CC)S[C@H]1C | 210 ± 3 | -21 ± 3 |

Reactions of CN1CC2=C(CO2)O1

| product | barrier (kJ/mol) | reaction energy (kJ/mol) |
|---|---|---|
| CN1CC12OCC2=O | 50 ± 9 | -250 ± 2 |
| C=C1ON(C)CC1=O | 99 ± 2 | -257 ± 2 |

Reactions of C=NC1CN1

| product | barrier (kJ/mol) | reaction energy (kJ/mol) |
|---|---|---|
| C=N[CH-][NH+]=C | 168 ± 2 | 58 ± 1 |
| C1=NCNC1 | 183 ± 2 | -107 ± 1 |
| C/N=C\C=N | 219 ± 2 | -53 ± 1 |